[1,3] shift of a group: 10 computed examples (gas phase, electronic energies; closed-shell steps only; ±0.03 eV)

(barrier, reaction energy; eV)
CS/C(C)=C(\CCl)CCN → C=C(CCN)C(C)(Cl)SC: 1.65, 0.06
C=C=NC(F)P(N)C=N → C=C(F)/N=C/P(N)C=N: 2.75, -0.52
CCC(=O)SC(C)C → CCC(=S)OC(C)C: 2.60, 0.44
FN1C=CCCC1 → FC1C=NCCC1: 1.74, -1.88
CO[C@]1(F)C[C@H](O)SC(Br)=N1 → COC1=N[C@@](F)(Br)S[C@@H](O)C1: 2.28, 0.30
CC(F)=C=CCOCBr → C=C/C(OCBr)=C(/C)F: 2.75, -0.76
CCN(O)/N=C\Br → CC/N=N/C(O)Br: 2.32, -1.49
CC1=C(O)CCCN1O → CC1=NCCCC1(O)O: 1.69, -1.83
C=C1CCN(OC)C1Cl → CON1C=C(CCl)CC1: 1.26, -0.05
C=C(C)C(N)[SiH3] → C/C(=C/[SiH3])CN: 2.98, -0.14